Calculated reactions, lowest barriers found (electronic energies, gas phase; reactants and products apart; closed-shell steps only)

reaction, barrier, reaction energy (kcal/mol)
C=C(Br)/C(=C/Cl)CC>>CCC1=C(Br)CC1Cl  35.1 ± 0.6  +2.5 ± 0.6
C=C(Br)/C(=C/Cl)CC>>C=C=C(CC)C(Cl)Br  55.5 ± 2.1  +14.3 ± 0.6
C=C(Br)/C(=C/Cl)CC>>Br.C#C/C(=C/Cl)CC  60.5 ± 0.6  +31.2 ± 0.6
C=C(Br)/C(=C/Cl)CC>>C=C.CC(Br)=C=CCl  68.0 ± 0.6  +42.0 ± 0.6
C=C(Br)/C(=C/Cl)CC>>C=C(Br)/C=C(/Cl)CC  92.2 ± 0.6  -0.4 ± 0.6
Br[C@@H]1[C@@H]2CCN[C@H]1S2>>S[C@H]1CCN=C[C@@H]1Br  43.1 ± 0.6  -5.0 ± 0.6
Br[C@@H]1[C@@H]2CCN[C@H]1S2>>S=CCCN/C=C\Br  46.9 ± 0.6  +17.8 ± 0.6
Br[C@@H]1[C@@H]2CCN[C@H]1S2>>S=CNCC/C=C\Br  53.4 ± 2.1  +2.4 ± 0.6
CC(C)N(C)CCCl>>C=CN(C)C(C)C.Cl  57.7 ± 0.6  +12.1 ± 0.6
CC(C)N(C)CCCl>>CC(C)[NH+](C)C[CH-]Cl  60.9 ± 0.6  +56.5 ± 0.6
CC(C)N(C)CCCl>>C=CC.CNCCCl  70.5 ± 0.6  +18.9 ± 0.6
COC=C=C=O.FCCNCS>>COC(C=C=O)N(CS)CCF  32.9 ± 0.9  -21.1 ± 0.8
BOC(=C)C.C=CSC(=C)S>>C=C(C)OBC(C)SC(=C)S  14.9 ± 0.8  -35.3 ± 0.8
BOC(=C)C.C=CSC(=C)S>>BOC(C)(C)CC(=S)SC=C  22.2 ± 0.8  -35.2 ± 0.8
COC(C)(C)C12O[PH]1=C2C>>COC(C)(C)C(=O)C(C)=P  30.2 ± 0.7  +1.3 ± 0.7
COC(C)(C)C12O[PH]1=C2C>>COC(C)(C)C1=[O+][P-]C1C  35.5 ± 0.7  +29.9 ± 2.1
CP1CCOC1.N=CN>>NC(N)CP1CCOC1  64.0 ± 0.7  -7.9 ± 0.6
CP1CCOC1.N=CN>>CP(CCO)CNC=N  74.4 ± 0.6  -9.4 ± 0.6
CP1CCOC1.N=CN>>CP1CCNC(N)OC1  80.6 ± 0.6  -7.3 ± 0.6
CC/C(=N\C)OC(C)S>>CC/C(=[NH+]\C)OC(C)[S-]  13.0 ± 0.6  +11.7 ± 0.6
CC/C(=N\C)OC(C)S>>CC/C(O)=N\C.CC=S  47.7 ± 0.6  +15.7 ± 0.6
CC/C(=N\C)OC(C)S>>C=CO/C(CC)=N/C.S  65.1 ± 0.6  +24.9 ± 0.6
CC/C(=N\C)OC(C)S>>CC/C(S)=N\C.CC=O  66.8 ± 0.6  +17.4 ± 0.6
C=C(O)OC(=C)C(=O)O>>C=C1OC(=O)CC1(O)O  35.5 ± 0.4  -17.5 ± 0.4
C=C(O)OC(=C)C(=O)O>>C=C1OC(C)(O)OC1=O  36.7 ± 0.4  -21.9 ± 0.4
C=C(O)OC(=C)C(=O)O>>C=C=O.CC(=O)C(=O)O  36.8 ± 0.4  -0.4 ± 0.4
C=C(O)OC(=C)C(=O)O>>C=c1oc(=C)c(=O)o1.O  46.6 ± 0.4  +4.2 ± 0.4
C=C(O)OC(=C)C(=O)O>>C=C(O)C(=O)O.C=C=O  47.2 ± 0.4  +5.2 ± 0.4
CCN1CCC=NC1>>C=NCCC/N=C/C  54.6 ± 0.6  +11.8 ± 0.6
CCN1CCC=NC1>>CC[NH+]1CC=C[N-]C1  59.5 ± 0.6  +36.6 ± 0.6
CCN1CCC=NC1>>C=NCC/C=N/CC  68.9 ± 0.6  +11.7 ± 0.6
CCN1CCC=NC1>>C1=NCNCC1.C=C  69.8 ± 0.6  +22.2 ± 0.6
CCN1CCC=NC1>>C[CH-][NH+]1CCC=NC1  83.5 ± 0.6  +63.1 ± 0.6
CCN1CCC=NC1>>C[C@@H]1[C@H]2CCN1CN2  94.9 ± 0.6  -2.4 ± 0.6
C[C@@H]1CCC[C@@](C)(Cl)O1>>CC1=CCCC(C)O1.Cl  32.4 ± 0.6  +19.3 ± 0.6
C[C@@H]1CCC[C@@](C)(Cl)O1>>C=C1CCCC(C)O1.Cl  36.8 ± 0.6  +24.4 ± 0.6
C[C@@H]1CCC[C@@](C)(Cl)O1>>C[C@@H]1CC[C@@H](Cl)[C@@H](C)O1  60.8 ± 0.6  +7.1 ± 0.6
C[C@@H]1CCC[C@@](C)(Cl)O1>>CC(=O)CCCC(C)Cl  62.3 ± 0.6  +4.4 ± 0.6
C[C@@H]1CCC[C@@](C)(Cl)O1>>C=CCCCC(C)(O)Cl  75.4 ± 0.6  +18.4 ± 0.6
C[C@@H]1CCC[C@@](C)(Cl)O1>>C/C=C\CCC(C)(O)Cl  87.9 ± 0.6  +16.9 ± 0.6
C[C@@H]1CCC[C@@](C)(Cl)O1>>C/C(Cl)=C/CCC(C)O  91.5 ± 0.6  +20.2 ± 0.6
C[C@@H]1CCC[C@@](C)(Cl)O1>>C/C(Cl)=C\CCC(C)O  94.3 ± 0.6  +21.1 ± 0.7
C=C1OCN1CCCN>>C=C([O-])[N+](=C)CCCN  32.1 ± 0.6  +2.3 ± 0.6
C=C1OCN1CCCN>>C=C=NCCCN.C=O  47.1 ± 0.7  +14.4 ± 0.6
C=C1OCN1CCCN>>C=CCN1COC1=C.N  70.9 ± 0.6  +15.4 ± 0.6
C=C1OCN1CCCN>>C=C1NCO1.C=CCN  80.0 ± 0.6  +21.6 ± 0.6
C=C1OCN1CCCN>>C=CN1COC1=C.CN  83.3 ± 2.1  +23.0 ± 0.6